Computed reactions and their energies (electronic energies, gas phase; products apart, ions in contact; ±0.6 kcal/mol)

**C[C@@H]1[C@H](F)[C@@]1(O)CS**
1. C/C=C\C(=O)CS.F; energy change -11.4 kcal/mol  (loss of hydrogen fluoride)
2. CC(CF)/C(O)=C/S; energy change -17.6 kcal/mol
3. CCC(F)/C(O)=C/S; energy change -17.0 kcal/mol
4. C=S.C[C@H]1[C@@H](O)[C@H]1F; energy change +31.7 kcal/mol


**COC(=O)C(C=[N+]([O-])[O-])CC#N**
1. COC(=O)[O-].N#CC/C=C/N=O; energy change -19.9 kcal/mol
2. COC(=O)[C@@H](/C=N/[O-])[C@@H](O)C#N; energy change -11.4 kcal/mol
3. C[C@@H](C#N)[C@@H](/C=[N+](/[O-])O)C(=O)[O-]; energy change -15.6 kcal/mol